Loss of fluoromethane: 6 computed examples (gas phase, electronic energies; products apart, ions in contact; closed-shell steps only)

barrier, reaction energy in eV
CO[C@](O)(F)[C@@H]1CCO1 | CF.O=C(O)C1CCO1 | 3.25 ± 0.03 | 0.16 ± 0.03
CCNC(F)SC | CCNC=S.CF | 3.45 ± 0.02 | 0.47 ± 0.02
C[C@]1(Br)C[C@@](N)(CF)CCO1 | CC1(Br)C=C(N)CCO1.CF | 4.26 ± 0.03 | 0.84 ± 0.03
[NH2+]=CCF | C#[NH+].CF | 4.45 ± 0.01 | 1.54 ± 0.01
[NH2+]=C(CF)Cc1ccccc1 | CF.[NH+]#CCc1ccccc1 | 4.56 ± 0.03 | 1.17 ± 0.03
[NH2+]=C(CF)Cc1ccc(Cl)cc1 | CF.[NH+]#CCc1ccc(Cl)cc1 | 4.56 ± 0.04 | 1.17 ± 0.04